C=CC(=O)Cc1cccs1 with 6 partners: lowest calculated barriers found (electronic energies, gas phase; relative to the pair in contact; products in contact; closed-shell steps only; machine-learned potential, ±0.8 kcal/mol)

fluoride: [O-]/C(=C\CF)Cc1cccs1, barrier 6 kcal/mol, ΔE -12 kcal/mol
acetaldehyde enolate: C=C/C([O-])=C\c1cccs1.C=CO, barrier 10 kcal/mol, ΔE 2 kcal/mol
cyanide: N#CC/C=C(\[O-])Cc1cccs1, barrier 14 kcal/mol, ΔE -17 kcal/mol
methaniminium: C=CC(=O)CC1=[S+]CC=C1.C=N, barrier 21 kcal/mol, ΔE 20 kcal/mol
bromide: C=CC(=O)C/C([S-])=C/C=C/Br, barrier 52 kcal/mol, ΔE 32 kcal/mol
chloride: C=C=C/C=C\[S-].C=CC(=O)Cl, barrier 77 kcal/mol, ΔE 64 kcal/mol